Calculated reactions, lowest barriers found (gas phase, electronic energies; products apart; closed-shell steps only; machine-learned potential)

{
  "reactant": "CN/C(N)=C\\CO",
  "reactions_kcal_mol": [
    {
      "product": "C=C/C(N)=N/C.O",
      "reaction_energy": 2.1,
      "barrier": 29.5,
      "error": 0.5,
      "type": "loss of water"
    },
    {
      "product": "C/N=C(\\N)CCO",
      "reaction_energy": -13.0,
      "barrier": 45.1,
      "error": 0.5
    },
    {
      "product": "CNC(=N)CCO",
      "reaction_energy": -12.8,
      "barrier": 49.8,
      "error": 0.5,
      "type": "[1,3] hydrogen shift"
    }
  ]
}

* * *

{
  "reactant": "N=CC(O)C1(Cl)OC[SiH2]CO1",
  "reactions_kcal_mol": [
    {
      "product": "N[C@H]1O[C@H]1C1(Cl)OC[SiH2]CO1",
      "reaction_energy": 13.9,
      "barrier": 43.2,
      "error": 0.8
    },
    {
      "product": "N/C=C(/O)C1(Cl)OC[SiH2]CO1",
      "reaction_energy": 3.6,
      "barrier": 68.2,
      "error": 0.8,
      "type": "[1,3] hydrogen shift"
    },
    {
      "product": "N=C/C(O)=C(/Cl)OC[SiH2]CO",
      "reaction_energy": 14.0,
      "barrier": 72.1,
      "error": 0.8
    },
    {
      "product": "N=C[C@H](O)[C@@]1(Cl)OC[SiH-]C[OH+]1",
      "reaction_energy": 67.5,
      "barrier": 79.4,
      "error": 0.8,
      "type": "hydrogen shift"
    },
    {
      "product": "N=C=CC1(Cl)OC[SiH2]CO1.O",
      "reaction_energy": 21.1,
      "barrier": 87.2,
      "error": 0.8,
      "type": "loss of water"
    }
  ]
}

* * *

{
  "reactant": "C=C(C)CC(O)(F)CNC",
  "reactions_kcal_mol": [
    {
      "product": "C=C(C)CC(=O)CNC.F",
      "reaction_energy": 12.7,
      "barrier": 44.6,
      "error": 0.7,
      "type": "loss of hydrogen fluoride"
    },
    {
      "product": "C=C(C)/C=C(/O)CNC.F",
      "reaction_energy": 24.9,
      "barrier": 61.5,
      "error": 0.7,
      "type": "loss of hydrogen fluoride"
    },
    {
      "product": "C=C(C)C[C@]1(F)O[C@H]1NC.[H][H]",
      "reaction_energy": 47.3,
      "barrier": 69.0,
      "error": 0.7,
      "type": "loss of hydrogen"
    },
    {
      "product": "CNC[C@]1(F)C[C@H](C)CO1",
      "reaction_energy": -7.0,
      "barrier": 78.3,
      "error": 0.7
    },
    {
      "product": "C=C(C)C.CNCC(=O)F",
      "reaction_energy": 8.3,
      "barrier": 85.3,
      "error": 0.7
    },
    {
      "product": "C=C(C)CC(=O)F.CNC",
      "reaction_energy": 10.6,
      "barrier": 90.9,
      "error": 0.7,
      "type": "loss of dimethylamine"
    }
  ]
}

* * *

{
  "reactant": "CNC1(N=O)C=C1",
  "reactions_kcal_mol": [
    {
      "product": "CNC1=CC1N=O",
      "reaction_energy": -6.0,
      "barrier": 43.0,
      "error": 2.1,
      "type": "[1,3] shift of a group"
    },
    {
      "product": "C=C/C(=N/[O-])[NH+]=C",
      "reaction_energy": -28.3,
      "barrier": 47.7,
      "error": 0.5
    }
  ]
}

* * *

{
  "reactant": "CC(C)=C/C(N)=C/CO",
  "reactions_kcal_mol": [
    {
      "product": "CC(C)[C@H]1C(=N)[C@H]1CO",
      "reaction_energy": 22.7,
      "barrier": 73.1,
      "error": 2.1
    },
    {
      "product": "CC(C)=C[C@H](N)[C@H]1CO1",
      "reaction_energy": 19.3,
      "barrier": 83.6,
      "error": 0.6
    }
  ]
}

* * *

{
  "reactant": "S[C@H]1BCC[C@H]1Cl",
  "reactions_kcal_mol": [
    {
      "product": "S/C=C/CCBCl",
      "reaction_energy": -11.3,
      "barrier": 22.2,
      "error": 0.5
    },
    {
      "product": "BCCC(Cl)C=S",
      "reaction_energy": 24.7,
      "barrier": 29.0,
      "error": 0.5
    },
    {
      "product": "B[C@H](S)[C@H](Cl)C=C",
      "reaction_energy": 28.1,
      "barrier": 41.5,
      "error": 0.5
    }
  ]
}